Lowest calculated barriers found (electronic energies, gas phase; products apart; ±3 kJ/mol)

product, barrier, reaction energy (kJ/mol)

# CN(CC(=O)O)[N+](=O)[O-]
C=NCC(=O)O.O=NO	221	23
CN1CC(=O)O[N+]1([O-])O	292	207
C=NC.O=NOC(=O)O	295	38
CO/[N+]([O-])=N/CC(=O)O	304	60  ([1,3] shift of a group)
C/N=[N+](\[O-])OCC(=O)O	305	61  ([1,3] shift of a group)